Computed reactant, transition state and product (gas phase, no zero-point energy; ±0.4 kcal/mol)

C#CCCC(=O)/C=C(\C)[O-] → CC(=O)C1C=[C-]CCC1=O (ring closure (ring of 6))

19
reactant, positions in Å
C -1.531 0.435 0.455
C -0.165 0.533 -0.249
O 0.654 1.335 0.260
C -0.021 -0.256 -1.399
C 1.113 -0.302 -2.263
O 1.162 -1.022 -3.277
C 2.320 0.556 -1.932
C -1.376 0.450 1.978
C -0.949 -0.839 2.520
C -0.614 -1.914 2.955
H -2.087 -0.443 0.127
H -2.100 1.323 0.167
H -0.843 -0.904 -1.677
H 2.044 1.609 -1.896
H 2.695 0.320 -0.937
H 3.082 0.378 -2.690
H -0.623 1.203 2.210
H -2.312 0.735 2.461
H -0.292 -2.859 3.314

19
transition state, 23.8 kcal/mol above the reactant
C -1.698 1.042 0.312
C -0.379 0.906 -0.397
O 0.409 1.859 -0.431
C -0.105 -0.461 -0.805
C 1.155 -0.905 -1.376
O 1.240 -1.979 -1.978
C 2.406 -0.101 -1.111
C -1.524 0.566 1.791
C -0.830 -0.744 1.907
C -0.159 -1.301 0.966
H -2.456 0.414 -0.159
H -2.015 2.086 0.293
H -0.955 -1.012 -1.186
H 2.324 0.888 -1.558
H 2.517 0.062 -0.038
H 3.260 -0.648 -1.506
H -0.947 1.324 2.331
H -2.509 0.539 2.262
H 0.421 -2.196 0.808

19
product, +18.5 kcal/mol relative to the reactant
C -1.723 1.055 0.264
C -0.564 0.830 -0.644
O 0.040 1.737 -1.201
C -0.162 -0.619 -0.740
C 1.220 -0.828 -1.297
O 1.430 -1.605 -2.214
C 2.357 -0.106 -0.618
C -1.298 0.612 1.697
C -0.752 -0.794 1.801
C -0.259 -1.314 0.663
H -2.548 0.405 -0.038
H -2.030 2.100 0.213
H -0.861 -1.108 -1.428
H 2.376 0.919 -0.986
H 2.194 -0.077 0.458
H 3.294 -0.604 -0.854
H -0.546 1.317 2.078
H -2.168 0.739 2.347
H 0.153 -2.322 0.625

Bond lengths, start to saddle to product (Å; atoms in order): C4–C10 4.70, 1.96, 1.57